Calculated start, saddle point and product (gas phase, electronic energies; ±6 kJ/mol)

C=NC1=C(Cl)CCO1 → C=NC(=O)C1(Cl)CC1 ([1,3] shift of a group)

Start (Å)
C -1.495 2.310 -0.331
N -0.282 1.991 -0.080
C 0.027 0.652 -0.012
C 1.215 0.113 0.297
Cl 2.638 0.961 0.690
C 1.100 -1.379 0.360
C -0.268 -1.566 -0.306
O -0.947 -0.294 -0.229
H -2.281 1.576 -0.494
H -1.741 3.363 -0.381
H 1.892 -1.889 -0.185
H 1.122 -1.725 1.395
H -0.900 -2.304 0.178
H -0.154 -1.815 -1.361

Saddle point (Å), 236 kJ/mol above the start
C -1.482 2.485 -0.059
N -0.345 1.977 0.210
C -0.264 0.570 -0.035
C 1.019 -0.002 0.089
Cl 2.461 0.908 -0.047
C 1.087 -1.452 0.464
C 0.140 -1.993 -0.504
O -1.270 -0.139 -0.240
H -2.305 1.898 -0.465
H -1.627 3.542 0.128
H 2.104 -1.798 0.276
H 0.821 -1.645 1.501
H -0.792 -2.452 -0.223
H 0.377 -1.906 -1.555

Product (Å), 3 kJ/mol from the start
C -1.282 2.517 -0.071
N -0.519 1.754 0.594
C -0.605 0.371 0.390
C 0.628 -0.294 -0.127
Cl 1.876 0.748 -0.779
C 1.064 -1.545 0.595
C 0.448 -1.646 -0.761
O -1.579 -0.276 0.703
H -1.962 2.148 -0.839
H -1.260 3.581 0.128
H 2.130 -1.684 0.683
H 0.463 -1.827 1.445
H -0.571 -1.996 -0.825
H 1.095 -1.857 -1.597

Changing bonds at start, saddle and product (Å; atoms numbered as listed): C7–O8 1.44, 2.34, 2.85; C4–C7 2.32, 2.26, 1.50